Computed reactions, easiest found (electronic energies, gas phase; reactants and products apart; from a machine-learned potential, ±0.5 kcal/mol)

From F.NC(=O)C1CS1

| product | barrier (kcal/mol) | reaction energy (kcal/mol) |
|---|---|---|
| N[C@](O)(F)[C@@H]1CS1 | 27 | +1 |
| N.O=C(F)C1CS1 | 38 | +10 |
| NC(=O)C(S)CF | 50 | -8 |


From F.OCCC1CS1

| product | barrier (kcal/mol) | reaction energy (kcal/mol) |
|---|---|---|
| OCCC(F)CS | 46 | -11 |
| OCCC(S)CF | 51 | -8 |
| FCCC1CS1.O | 63 | -1 |


From F.FC1CS1

| product | barrier (kcal/mol) | reaction energy (kcal/mol) |
|---|---|---|
| FC(F)CS | 44 | -20 |
| FCC(F)S | 49 | -11 |